Calculated reactions, lowest barriers found (gas phase, electronic energies; products apart; ±0.02 eV)

CC(=S)N(CN)CO
- C/C(S)=N\CN.C=O: reaction energy 1.46 eV   barrier 1.54 eV
- C/C(S)=N\CO.C=N: reaction energy 1.52 eV   barrier 1.94 eV
- C/C(S)=N/CN.C=O: reaction energy 1.26 eV   barrier 2.20 eV
- C/C(S)=N/COCN: reaction energy 0.61 eV   barrier 2.26 eV
- C=O.CC(=S)NCN: reaction energy 0.84 eV   barrier 2.52 eV
- C=C(S)N(CN)CO: reaction energy 0.90 eV   barrier 2.67 eV
- CC1(S)NCN1CO: reaction energy 1.29 eV   barrier 2.82 eV